Isomers, calculated energies in kcal/mol (electronic energies, gas phase; best shapes found; from a machine-learned potential, ±0.6 kcal/mol)

CC(C=S)=C1CSC1  0.0
C/C(=C/S)C1=CSC1  1.6
C=C(C=S)/C(C)=C\S  2.7
CC1=C[SH+]C/C1=C\[S-]  21.9